Isomers by computed energy, kJ/mol (electronic energies, gas phase; best shapes found; from a machine-learned potential, ±3 kJ/mol)

N=CCC(O)c1ccco1 < N/C=C/C(O)c1ccco1 < N/C=C/C(O)=C1\C=CCO1 < N[C@@H]1[C@H]2[C@@H](O)[C@]23C=C[C@H]1O3
0, 7, 30, 211

C[C@@]1(N)CS[C@@H]1S < CC(N)CSC=S < CC(N)(C=S)CS
0, 1, 13

C[C@@H]1C[C@@H](O)NC(=O)O1 < C/C=C\C(O)NC(=O)O < C[C@@H]1C[C@@H](O)N=C(O)O1 < C[C@@H](O)C[C@@H](O)N=C=O < CC(CC=O)OC(=N)O < C=CCC(O)N=C(O)O
0, 38, 49, 65, 102, 108

CN1C(=O)CC=NC1=C=O < C/N=C1/N=CC(=O)CC1=O < C=C1OCN=C2C(=O)CN12 < C=C1OC=NC(=C=O)N1C < C=C1OC=N/C(=C\[O-])[N+]1=C < C/N=C1\CC(N=C=C=O)O1 < C=C1N(C)C12C(=O)N2C=O < C=NC(=C)O/C=N\C#CO < C/N=C1\COC#C/N=C\O1
0, 18, 88, 119, 186, 242, 279, 303, 330